Lowest calculated barriers found (gas phase, electronic energies; relative to separate molecules; products apart, ions in contact; from a machine-learned potential, ±0.7 kcal/mol)

Start: CCC(PC)SC#N
→ CC/C=P/C.N=C=S: barrier 34.2 kcal/mol, ΔE 16.6 kcal/mol
→ C/C=C/PC.N=C=S: barrier 42.4 kcal/mol, ΔE 16.2 kcal/mol
→ CC/C=P/C.N#CS: barrier 50.4 kcal/mol, ΔE 25.0 kcal/mol
Start: BrC1CC=CC1.CC1CC=N1
→ C1=CCC=C1.CC1CC=[NH+]1.[Br-]: barrier 38.5 kcal/mol, ΔE 1.0 kcal/mol  (loss of bromide)
→ C[C@H]1C=CN1[C@H]1CC[C@H](Br)C1: barrier 40.0 kcal/mol, ΔE -12.4 kcal/mol  (addition)
Start: C=CC(=C)C1CCP/C1=C\S
→ C=C[C@]1(C)[C@H]2CCP[C@]21C=S: barrier 46.2 kcal/mol, ΔE 7.6 kcal/mol